Calculated reaction path (gas phase, electronic energies; ±2 kJ/mol)

C=C(C)SS[SiH](C)C#CO → C[Si]1=C=C(O)C(C)(C)SS1

20
reactant, positions in Å
C -0.95 -2.50 0.98
C 0.31 -2.37 0.56
C 1.48 -3.07 1.19
S 0.84 -1.36 -0.78
S -0.86 -0.46 -1.50
Si -0.79 1.29 -0.26
C -2.34 2.25 -0.63
C 0.70 2.24 -0.63
C 1.73 2.82 -0.89
O 2.84 3.48 -1.10
H -1.77 -1.98 0.51
H -1.17 -3.15 1.82
H 2.03 -3.65 0.44
H 2.17 -2.35 1.62
H 1.14 -3.75 1.97
H -0.74 0.85 1.15
H -2.39 2.51 -1.69
H -2.35 3.17 -0.05
H -3.22 1.67 -0.37
H 3.14 3.31 -2.00

20
transition state, 227 kJ/mol above the reactant
C -0.53 -1.39 0.91
C 0.66 -1.42 0.14
C 1.98 -1.90 0.67
S 0.49 -1.48 -1.60
S -1.14 -0.26 -2.11
Si -1.27 1.06 -0.46
C -2.75 2.16 -0.65
C 0.32 1.67 0.00
C 1.35 0.96 0.15
O 2.66 0.79 0.12
H -1.36 -1.98 0.53
H -0.37 -1.50 1.98
H 1.99 -3.00 0.70
H 2.81 -1.57 0.05
H 2.14 -1.53 1.68
H -1.07 -0.27 0.77
H -2.62 2.86 -1.48
H -2.89 2.74 0.26
H -3.65 1.57 -0.83
H 3.04 1.46 -0.47

20
product, 1 kJ/mol relative to the reactant
C -0.42 -1.41 1.14
C 0.75 -1.04 0.24
C 1.95 -1.93 0.54
S 0.40 -1.41 -1.54
S -1.24 -0.28 -2.13
Si -1.16 1.34 -0.77
C -2.62 2.46 -0.95
C 0.20 1.45 0.22
C 1.09 0.44 0.25
O 2.43 0.65 0.21
H -0.60 -2.49 1.07
H -0.18 -1.16 2.17
H 1.66 -2.98 0.48
H 2.77 -1.75 -0.15
H 2.31 -1.72 1.55
H -1.33 -0.89 0.87
H -2.51 3.11 -1.82
H -2.71 3.08 -0.06
H -3.54 1.88 -1.08
H 2.54 1.60 0.12

Changing bonds at start, saddle and product (Å; atoms numbered as listed): Si6–H16 1.47, 1.82, 2.77; C1–H16 3.36, 1.25, 1.09; C2–C9 5.58, 2.47, 1.52


C#C[C@H](C(=C)C)[C@@H](C)OC → C#CC.C=C=CC(C)OC

24
reactant, positions in Å
C 1.68 1.32 -2.43
C 1.12 0.63 -1.61
C 0.47 -0.16 -0.57
C -0.93 -0.61 -0.95
C -1.58 -0.11 -2.00
C -1.53 -1.66 -0.07
C 0.54 0.63 0.76
C -0.46 1.77 0.80
O 0.28 -0.19 1.88
C 1.39 -0.98 2.27
H 2.17 1.92 -3.16
H 1.08 -1.06 -0.43
H -2.58 -0.46 -2.23
H -1.14 0.64 -2.64
H -2.48 -2.00 -0.48
H -1.69 -1.29 0.94
H -0.87 -2.53 0.02
H 1.56 1.03 0.84
H -0.35 2.40 -0.08
H -1.48 1.38 0.83
H -0.30 2.37 1.70
H 2.25 -0.35 2.50
H 1.68 -1.69 1.49
H 1.10 -1.53 3.16

24
transition state, 300 kJ/mol above the reactant
C 0.82 1.11 -2.63
C 1.21 0.59 -1.54
C 0.78 -0.11 -0.45
C -1.21 -0.61 -1.12
C -1.55 -0.03 -2.18
C -1.60 -1.58 -0.07
C 0.67 0.61 0.89
C -0.35 1.73 0.88
O 0.32 -0.28 1.94
C 1.40 -1.07 2.38
H 1.25 1.67 -3.45
H 1.10 -1.15 -0.39
H -2.30 0.12 -2.91
H -0.37 0.77 -2.67
H -2.59 -1.98 -0.30
H -1.62 -1.12 0.91
H -0.89 -2.40 -0.02
H 1.65 1.03 1.12
H -0.16 2.40 0.05
H -1.35 1.32 0.76
H -0.31 2.28 1.81
H 2.23 -0.44 2.72
H 1.77 -1.74 1.60
H 1.04 -1.66 3.22

24
product, 133 kJ/mol relative to the reactant
C 0.81 0.66 -2.66
C 1.16 0.35 -1.44
C 1.50 0.05 -0.21
C -2.34 -0.77 -1.21
C -2.84 0.07 -1.91
C -1.73 -1.77 -0.34
C 1.00 0.78 1.01
C 0.03 1.89 0.69
O 0.32 -0.10 1.90
C 1.17 -1.04 2.53
H 1.39 1.36 -3.24
H 2.18 -0.78 -0.05
H -3.29 0.81 -2.53
H -0.08 0.22 -3.10
H -2.49 -2.44 0.05
H -1.21 -1.29 0.49
H -1.01 -2.36 -0.90
H 1.87 1.19 1.54
H 0.51 2.64 0.06
H -0.83 1.50 0.16
H -0.31 2.36 1.61
H 2.02 -0.54 3.00
H 1.55 -1.78 1.83
H 0.59 -1.54 3.29

Bond lengths, start to saddle to product (Å; atoms in order): C3–C4 1.52, 2.16, 4.05; C5–H14 1.08, 1.50, 3.01; C1–H14 2.91, 1.24, 1.08